Computed reactions, easiest found (gas phase, no zero-point energy; reactants and products apart; machine-learned potential)

reactant: CC[C@@]1(Br)O[C@@H]2[C@@H](O)[C@@H]21
product: Br.CCC1=CC(C=O)O1
barrier: 118 ± 3 kJ/mol
reaction energy: +2 ± 3 kJ/mol

reactant: CC[C@@]1(Br)O[C@@H]2[C@@H](O)[C@@H]21
product: CC[C@@]1(Br)OC[C@@H]1C=O
barrier: 253 ± 3 kJ/mol
reaction energy: -101 ± 3 kJ/mol

reactant: CC[C@@]1(Br)O[C@@H]2[C@@H](O)[C@@H]21
product: CC[C@]1(Br)C[C@@H](C=O)O1
barrier: 261 ± 3 kJ/mol
reaction energy: -105 ± 3 kJ/mol

reactant: CC[C@@]1(Br)O[C@@H]2[C@@H](O)[C@@H]21
product: CCC(=O)Br.OC1C=C1
barrier: 281 ± 3 kJ/mol
reaction energy: +57 ± 3 kJ/mol


reactant: N=C[C@@H](F)N1/C(=N/O)[C@@H]1O
product: N=C[C@@H](F)/N=C1\[N-][OH+][C@@H]1O
barrier: 127 ± 3 kJ/mol
reaction energy: +69 ± 3 kJ/mol

reactant: N=C[C@@H](F)N1/C(=N/O)[C@@H]1O
product: N=CC(F)/N=C(\CO)N=O
barrier: 216 ± 4 kJ/mol
reaction energy: -22 ± 9 kJ/mol

reactant: N=C[C@@H](F)N1/C(=N/O)[C@@H]1O
product: N=C[C@@H](F)N1[C@H](N=O)[C@@H]1O
barrier: 293 ± 3 kJ/mol
reaction energy: +9 ± 3 kJ/mol

reactant: N=C[C@@H](F)N1/C(=N/O)[C@@H]1O
product: N=CC(F)N1C=C1N=O.O
barrier: 325 ± 3 kJ/mol
reaction energy: +265 ± 3 kJ/mol


reactant: COSC#CC1(C)CPC1=N
product: C=O.CC1(C=C=S)CPC1=N
barrier: 138 ± 3 kJ/mol
reaction energy: -48 ± 3 kJ/mol

reactant: COSC#CC1(C)CPC1=N
product: C=C(C)C#CSOC.N=C=P
barrier: 276 ± 9 kJ/mol
reaction energy: +102 ± 3 kJ/mol

reactant: COSC#CC1(C)CPC1=N
product: COSC#CC(C)(C#N)CP
barrier: 291 ± 3 kJ/mol
reaction energy: -35 ± 3 kJ/mol

reactant: COSC#CC1(C)CPC1=N
product: COSC#CC(C)CPC#N
barrier: 323 ± 4 kJ/mol
reaction energy: -72 ± 3 kJ/mol


reactant: CC#CSCS.NSC1=CCN1
product: C/C=C(\SCS)C1(SN)C=CN1
barrier: 172 ± 4 kJ/mol
reaction energy: -164 ± 4 kJ/mol